Easiest reactions found, calculated (electronic energies, gas phase; reactants and products apart; closed-shell steps only; from a machine-learned potential)

Start: CC1=C(N)C(=O)NCC1

| product | barrier (eV) | reaction energy (eV) | kind |
|---|---|---|---|
| C[C@@]12CCN[C@]1(O)C2=N | 2.58 ± 0.03 | 2.43 ± 0.03 |  |
| CC1CC=[NH+]C([O-])=C1N | 2.80 ± 0.03 | 1.80 ± 0.09 | hydrogen shift |
| C=[NH+]/C([O-])=C(\N)C(=C)C | 3.58 ± 0.09 | 2.41 ± 0.03 | ring opening |
| CC1CCN=C([O-])C1=[NH2+] | 3.59 ± 0.03 | 1.53 ± 0.03 | hydrogen shift |
| C/C(CC=N)=C(\N)C=O | 4.00 ± 0.03 | 1.44 ± 0.03 |  |
| C=NC(=O)C(N)=C(C)C | 4.85 ± 0.03 | 1.40 ± 0.03 |  |

Start: Cl[BH2-]C(CCl)=[N+]1CCC1

| product | barrier (eV) | reaction energy (eV) | kind |
|---|---|---|---|
| ClBC(CCl)N1CCC1 | 0.37 ± 0.03 | -0.14 ± 0.03 | [1,2] hydrogen shift |
| B/C(CCl)=N/CCCCl | 2.43 ± 0.03 | 0.98 ± 0.03 |  |
| C=C.C=[N+]=C([BH2-]Cl)CCl | 3.17 ± 0.09 | 1.32 ± 0.03 | retro-[2+2] cycloaddition |

Start: CC/N=C(/C)S.N[SiH2]NCO

| product | barrier (eV) | reaction energy (eV) | kind |
|---|---|---|---|
| CC/N=C(/C)N(CO)[SiH2]N.S | 1.98 ± 0.03 | 0.12 ± 0.03 |  |
| CC/N=C(/C)[SiH](N)NCO.S | 2.59 ± 0.03 | -0.11 ± 0.03 |  |
| CCN(OCN[SiH2]N)C(C)S | 4.22 ± 0.03 | 1.01 ± 0.03 | addition |

Start: CC(=S)C(=O)S.N=N[C@@H]1C[C@@H]1Cl

| product | barrier (eV) | reaction energy (eV) | kind |
|---|---|---|---|
| CC(=S)[C@](O)(S)N/N=C1\C[C@@H]1Cl | 1.60 ± 0.04 | -0.02 ± 0.04 | addition |

Start: CC(N)(F)CS.S=C1CSCO1

| product | barrier (eV) | reaction energy (eV) | kind |
|---|---|---|---|
| C[C@@](N)(F)CS[C@@]1(S)CSCO1 | 1.39 ± 0.04 | -0.32 ± 0.04 | addition |
| C[C@@](F)(CS)NS[C@@H]1CSCO1 | 2.81 ± 0.04 | 0.06 ± 0.04 | addition |

Start: CC(O)(F)P.O=NC1(Cl)C=C1

| product | barrier (eV) | reaction energy (eV) | kind |
|---|---|---|---|
| CC(O)(F)P[NH+]([O-])C1(Cl)C=C1 | 1.12 ± 0.09 | -0.71 ± 0.03 | addition |
| C[C@@](F)(P)O[C@H]1C[C@@]1(Cl)N=O | 2.05 ± 0.03 | -1.39 ± 0.03 | addition |

Start: NO[C]C1=CC1

| product | barrier (eV) | reaction energy (eV) | kind |
|---|---|---|---|
| NO[C@@H]1C2=C[C@@H]21 | 1.44 ± 0.02 | -0.63 ± 0.02 |  |

Start: COC(O)OC(=O)C#N

| product | barrier (eV) | reaction energy (eV) | kind |
|---|---|---|---|
| COC=O.N#CC(=O)O | 0.40 ± 0.03 | -0.11 ± 0.03 |  |
| CO.N#CC(=O)OC=O | 1.93 ± 0.03 | 0.61 ± 0.03 | loss of methanol |

Start: O=C(F)C1C=CCC1

| product | barrier (eV) | reaction energy (eV) | kind |
|---|---|---|---|
| C1=CCC=C1.O=CF | 2.64 ± 0.02 | 1.13 ± 0.02 |  |
| F.O=C=C1C=CCC1 | 2.70 ± 0.02 | 1.33 ± 0.02 | loss of hydrogen fluoride |
| O[C@]1(F)[C@@H]2C=CC[C@@H]21 | 2.81 ± 0.02 | 1.36 ± 0.02 |  |
| FC1C=CCC1.[C-]#[O+] | 3.63 ± 0.02 | 0.79 ± 0.02 | loss of carbon monoxide |
| C=C/C=C(\C)C(=O)F | 3.80 ± 0.09 | 0.43 ± 0.02 |  |

Start: CCOC(N)N(O)CC

| product | barrier (eV) | reaction energy (eV) | kind |
|---|---|---|---|
| CCN(O)C=N.CCO | 2.72 ± 0.03 | 0.52 ± 0.03 | loss of ethanol |
| CC/N=C(\N)OCC.O | 2.90 ± 0.03 | -1.62 ± 0.03 | loss of water |
| CC.CCOC(N)N=O | 4.98 ± 0.03 | 1.16 ± 0.03 | loss of ethane |

Start: CC(O)/C=C/O

| product | barrier (eV) | reaction energy (eV) | kind |
|---|---|---|---|
| CC(O)CC=O | 2.67 ± 0.01 | -0.43 ± 0.01 | [1,3] hydrogen shift |
| C/C=C/C=O.O | 2.90 ± 0.01 | 0.08 ± 0.01 | loss of water |
| C/C=C\C=O.O | 2.97 ± 0.01 | 0.19 ± 0.01 | loss of water |
| C=C/C=C/O.O | 2.98 ± 0.01 | 0.49 ± 0.01 | loss of water |
| C=CO.CC=O | 3.33 ± 0.01 | 0.64 ± 0.01 | loss of acetaldehyde |
| CC=C=CO.O | 3.34 ± 0.01 | 1.21 ± 0.01 | loss of water |
| C[C@@H]1O[C@H]1CO | 3.38 ± 0.01 | 0.53 ± 0.01 |  |

Start: C#C[C@@]12N[C@]1(C)C(=O)O2

| product | barrier (eV) | reaction energy (eV) | kind |
|---|---|---|---|
| C#CC(=O)NC(C)=C=O | 1.30 ± 0.03 | -0.91 ± 0.03 |  |
| C#Cc1[nH+]c(C)c([O-])o1 | 1.38 ± 0.09 | -1.08 ± 0.03 | ring opening |
| C#CC1=NC1(C)C(=O)O | 1.43 ± 0.03 | -0.56 ± 0.03 |  |
| C#CC(=O)C(C)=N.[C-]#[O+] | 1.80 ± 0.03 | -0.86 ± 0.03 | loss of carbon monoxide |
| C=C=c1[nH]c(=C)c(=O)o1 | 1.83 ± 0.03 | -1.44 ± 0.03 |  |